Loss of isocyanic acid: 10 computed examples (gas phase, electronic energies; closed-shell steps only; ±0.6 kcal/mol)

barrier in kcal/mol
C/N=C(\C)N(C)C(N)=O>>C/N=C(\C)NC.N=C=O  23.7
C=C(S)C(=O)CC(N)=O>>C=C(O)C(=C)S.N=C=O  45.7
C/N=C(\C)N(C)C(N)=O>>C/N=C(/C)NC.N=C=O  47.2
CC(F)(N=N)OC=N>>C/C(F)=N\N.N=C=O  49.9
CC(F)(N=N)OC=N>>C/C(F)=N/N.N=C=O  50.0
C=C=C(CO)C(N)=O>>CC#CCO.N=C=O  58.0
C=C=C(CO)C(N)=O>>C=C=CCO.N=C=O  80.8
NC(=O)CCOCCl>>CCOCCl.N=C=O  87.1
NCC1(C(N)=O)CCC1>>N=C=O.NCC1CCC1  88.9
C[SiH](CN)CC(=N)C(N)=O>>C[SiH](CN)CC=N.N=C=O  91.5